Isomers, calculated energies in kJ/mol (gas phase, electronic energies; best shapes found; machine-learned potential, ±2 kJ/mol)

C/N=C(/CBr)NC < CNCC(=N)CBr < C/N=C(/CN)CBr < CNC(C=N)CBr < CNC1(CBr)CN1 < [CH2-]/[NH+]=C(\CBr)NC < [CH2-]/[NH+]=C(/CBr)NC < C[NH2+]C1(CBr)[CH-]N1
0, 4, 6, 13, 59, 133, 146, 336

CC1=C(CBr)C[N+]([S-])=C(C)C1 < CC1=CC(C)=C(CBr)CN1S < CC1=C(CBr)CN2SC2(C)C1 < C=C1CC(C)=C(CBr)CNS1
0, 8, 29, 41

NCC/C=N\F < CC(C=N)NF < N[C@@H]1C[C@H]1NF
0, 30, 73

C=CC(Cl)C1=CO[SiH2]CN=N1 < [SiH3]C/N=N\C1=COCC=C1Cl < C=CC([SiH3])(Cl)/C(C=O)=N\N=C < C=CC(Cl)/C(C=O)=N/N=C/[SiH3] < C=C/C(Cl)=C(C=O)/N=N\C[SiH3] < O=CC/C=C(/Cl)[C]/N=N/C[SiH3]
0, 122, 128, 129, 162, 223